Isomers by computed energy, kJ/mol (electronic energies, gas phase; best shapes found; machine-learned potential, ±3 kJ/mol)

| isomer | energy |
|---|---|
| C=CP1CC=C=NC1C(C)=N | 0 |
| C=CP1CC=C=N/C1=C\CN | 38 |
| C=CP1CC=C=NC1/C=N/C | 40 |
| C=CP1CC=C=N[C@@H]1[C@H]1CN1 | 84 |
| C=CP1CC=C=NC1/C=[NH+]/[CH2-] | 165 |